Loss of isocyanic acid, calculated (gas phase, electronic energies; closed-shell steps only; from a machine-learned potential, ±0.7 kcal/mol)

(barrier; kcal/mol)
NC(=O)CC(O)C=S | CC(O)C=S.N=C=O | 87.3
O=C1CC([N+](=O)[O-])C(=O)N1 | N=C=O.O=C=C/C=[N+](/[O-])O | 77.3
CC[C@H](CS)[C@H](C)C(N)=O | CCC(CC)CS.N=C=O | 88.0
C=C(CN)N(CC)OC=N | CC/N=C(\C)CN.N=C=O | 35.4
NC(=O)C1CC(=O)NC1=O | N=C=O.O=C1CCC(=O)N1 | 89.3
C#CC1CC(=O)NC1=O | N=C=O.O=C1C=C=CC1 | 103.5